Isomers, calculated energies in kcal/mol (gas phase, no zero-point energy; best shapes found)

C#C[Si]1(F)CN1 < C=[Si](F)C=C=N < F[Si]1=C[C]NC1
0.0, 6.4 ± 0.5, 28.8 ± 0.4

---

CC(=O)C1NCC1=O < C=C(O)C1NCC1=O < C/C(O)=C/NC=C=O < CC(=O)[C@@H]1N2C[C@]12O
0.0, 13.8 ± 0.6, 17.1 ± 0.6, 34.4 ± 0.6

---

O=C=CN=O < O=[N+]=C=C[O-] < O=NC#CO < N#C/C=[O+]\[O-]
0.0, 0.3 ± 0.4, 42.3 ± 0.4, 45.7 ± 0.4

---

OB(O)C1CSCS1 < O[B-](O)=C/C=[S+]\CS < C=C(SCS)B(O)O < [CH2-][S+]1SCC1B(O)O
0.0, 14.9 ± 0.6, 15.7 ± 0.6, 40.2 ± 0.6

---

O=C1CCC(C(=O)Br)O1 < O=C(Br)/C=C\CC(=O)O < O=C1O[C@]2(O)C[C@@H]2[C@@H]1Br < O=C(Br)[C@H](O)[C@H]1CC1=O < O=C(Br)[C@@H]1O[C@]2(O)C[C@H]12
0.0, 7.0 ± 0.6, 26.1 ± 0.6, 51.3 ± 0.6, 57.5 ± 0.6

---

CC1C(=O)N=C=C1O < CC1C#[N+]C([O-])=C1O < C[C@@H]1[C@@]2(O)N3[C@]24O[C@@]134
0.0, 5.1 ± 2.1, 77.2 ± 2.1

---

CC/N=C(\C)CC=O < CC/N=C(/C)CC=O < C=C/C(C)=[N+](\[O-])CC < CCN1O[C@@H]2C[C@@]21C
0.0, 1.1 ± 0.6, 38.1 ± 0.6, 66.9 ± 0.6

---

CC(=S)[C@@]12CB[C@@H]1CC2 < C=C(S)[C@@]12CB[C@@H]1CC2 < BCC1(C(=C)S)C=CC1
0.0, 4.8 ± 0.6, 14.1 ± 0.6

---

C[C@@H]1CO[C@](C)(NS)C1 < C/C(=N\S)OCC(C)C < C/C(CC(C)CO)=N\S < C/C(CC(C)CO)=N/S
0.0, 3.0 ± 0.6, 4.9 ± 0.6, 5.2 ± 0.6

---

CCCc1cnsn1 < CC/C=C1\C=NSN1 < C/C=C/C1=CNSN1 < C/C=C\C1=CNSN1 < CCC1N/C1=C\N=S
0.0, 31.6 ± 0.6, 41.4 ± 0.6, 44.1 ± 0.6, 76.5 ± 2.1